Isomers by computed energy, kcal/mol (gas phase, no zero-point energy; best shapes found; from a machine-learned potential, ±0.6 kcal/mol)

C=CNC1(C)CCBO1 < C=C/N=C(\C)CCBO < C=C(CCBO)/N=C\C < C/C=N/[C@]1(C)C[C@@H]1BO
0.0, 3.9, 6.1, 12.5

N=C(O)C(N)=S=O < NC(=S)C(=O)NO < NOC(=O)C(N)=S < NC(=S)/C(O)=[NH+]/[O-] < NC(=S)C1(O)NO1 < N=C(S)C1(O)NO1 < N[C@]1(S)O[C@@]12NO2
0.0, 2.5, 9.5, 13.8, 25.2, 38.7, 66.0

CN[C@H](C)N[Si@H](C)SC < CNC(C)N([SiH2]C)SC < CNCCN([SiH2]C)SC
0.0, 33.0, 38.4

O/C(=C\N=C\Br)CCl < O=C(/C=N\CBr)CCl < C=C(O)C(Cl)/N=C/Br < O[C@]1(CCl)C=N[C@@H]1Br
0.0, 5.9, 6.0, 13.0

CC1C=C(Cl)C(=O)CO1 < CC1=CC(Cl)=C(O)CO1 < CC1=C[C@H](Cl)[C@@]1(O)C=O < CC1(/C=C/Cl)OCC1=O < COC1(C)C=C(Cl)C1=O < C=C1C=C(Cl)C1(O)CO < C[C@]12C=C(Cl)[C@@]1(O)CO2
0.0, 1.9, 17.5, 20.7, 24.5, 30.2, 37.0

S=CC1=CCCCN1 < S/C=C1\C=CCCN1 < S/C=C1\NC[C@H]2C[C@@H]12 < C=CC/C=C(\N)C=S < C=CCCC(=N)C=S < C=N/C(C=S)=C\CC < C=CNC(C=C)C=S
0.0, 5.8, 14.0, 16.7, 21.3, 24.2, 30.9